Lowest calculated barriers found (gas phase, no zero-point energy; reactants and products apart; ±0.5 kcal/mol)

reaction, barrier, reaction energy (kcal/mol)
CCOCC(=S)Cl>>C=C(S)Cl.CC=O,44.3,8.5
CCOCC(=S)Cl>>CCOC=C=S.Cl,51.8,24.8
CCOCC(=S)Cl>>CCO/C=C(/S)Cl,58.3,1.6
CCOCC(=S)Cl>>Cl.S=C1CCOC1,65.9,-0.4
CCOCC(=S)Cl>>SC1(Cl)CCOC1,67.3,-12.5
CCOCC(=S)Cl>>C=C.OCC(=S)Cl,69.7,15.4
Br.N#CCCC(=O)OP(=O)(O)O>>N#CCCC(=O)Br.O=P(O)(O)O,7.3,4.2
Br.N#CCCC(=O)OP(=O)(O)O>>N#CCCC(=O)OP(O)(O)(O)Br,16.7,4.2